Addition, calculated reaction energy (gas phase, electronic energies; relative to separate molecules; closed-shell steps only; machine-learned potential, ±0.8 kcal/mol)

reaction energy in kcal/mol
C=N/C(C)=C/O.CC(F)C(O)=S | C=N/C(C)=C/O[C@](O)(S)[C@H](C)F | -3.2
CC1CC=C1Br.N=C1CP1 | C[C@H]1C=C[C@]1(Br)[C@]1(N)CP1 | -31.1
F/C=C/CNS.OCCC(=S)Br | OC/C=C(\Br)SC(CF)CNS | -16.7
C=C(O)C1C=C1.N/C=C/ON | N=C[C@H](C[C@H](O)C1C=C1)ON | -24.6
C=C1SC=C1N.O=C=C=CCBr | NC1=CSC1CC(=O)C#CCBr | -30.7
N#CNC(O)S.O=C1CC=CO1 | N=C(N[C@H](O)S)[C@@H]1C=CC(=O)O1 | -26.4